Calculated reactions, lowest barriers found (gas phase, electronic energies; relative to the pair in contact; products in contact; ±0.6 kcal/mol)

Reactant: C=[NH2+].c1c[nH]c(C2CC2)c1
Product: NC[NH+]1C=CC=C1C1CC1
Barrier: 8.0 kcal/mol
Reaction energy: +3.8 kcal/mol

Reactant: C=[NH2+].c1c[nH]c(C2CC2)c1
Product: C1=CC(C2CC2)=[NH+]C1.C=N
Barrier: 11.5 kcal/mol
Reaction energy: -0.8 kcal/mol

* * *

Reactant: Brc1ccc[nH]1.C=[NH2+]
Product: NCC1(Br)C=CC=[NH+]1
Barrier: 2.6 kcal/mol
Reaction energy: -8.1 kcal/mol

Reactant: Brc1ccc[nH]1.C=[NH2+]
Product: BrC1=[NH+]CC=C1.C=N
Barrier: 14.9 kcal/mol
Reaction energy: +8.0 kcal/mol